[1,2] hydrogen shift: 12 computed examples (electronic energies, gas phase; closed-shell steps only)

(barrier, reaction energy; kcal/mol)
- C=NO[C@]1(C)CCC[C@H](C)O1 → [CH]NO[C@]1(C)CCC[C@H](C)O1: 81.7 ± 0.8, 38.0 ± 0.8
- CCN1N=CCC1C → CCN1N[C]CC1C: 77.2 ± 0.6, 39.1 ± 0.6
- C=[N+]=C=C[O-] → C=NC=C=O: 24.9 ± 0.4, -26.6 ± 0.4
- C=C1C/C1=C1\NS1 → C=C1C/C1=C1\[N-][SH+]1: 50.8 ± 0.6, 23.9 ± 0.5
- C[C@H]1CC[C@@H]2C=NC[C@H]12 → C[C@H]1CC[C@@H]2C=[NH+][CH-][C@H]12: 75.6 ± 0.6, 37.8 ± 0.7
- C=[N+]=C=C[O-] → C=NC#CO: 62.6 ± 0.3, 6.0 ± 0.4
- C[C@H](N)[C@]1(O)C=NCO1 → C[C@H](N)[C@]1(O)[C]NCO1: 79.4 ± 0.6, 36.2 ± 0.6
- C=C(CO)C(=C)/C(C)=C1/NS1 → C=C(CO)C(=C)/C(C)=C1/[N-][SH+]1: 51.8 ± 0.8, 23.3 ± 0.8
- N#C[C@]1(N)CN2C[C@H]2O1 → N#CC1(N)C[NH+]2[CH-]C2O1: 65.7 ± 0.6, 47.4 ± 0.6
- Cl/C(Br)=C1/OP1 → Cl/C(Br)=C1/[OH+][P-]1: 56.7 ± 2.0, 36.7 ± 2.0
- CN1C(=O)CO/C1=C1\CC=N1 → C[N+]1=C(C2=CC[N-]2)OCC1=O: 61.3 ± 0.8, 46.8 ± 2.1
- C=CC1=C=CNNC1 → C=CC1=C[C]NNC1: 80.7 ± 0.6, -8.8 ± 0.6